Isomers, calculated energies in kJ/mol (gas phase, no zero-point energy; best shapes found; from a machine-learned potential, ±3 kJ/mol)

C=C(C)C(=C=O)OB(O)O  0
C=C(C)C(=O)C(=O)B(O)O  40
CC1COB(O)C(=O)C1=O  42
CC1(C)OB(O)C(=O)C1=O  42
C=C(C)C1(O)OB(O)C1=O  133
CC1=C(C(=O)B(O)O)OC1  133